Isomers, calculated energies in eV (gas phase, electronic energies; best shapes found; from a machine-learned potential, ±0.03 eV)

CCC(C)(C)/C(C=S)=C/N < CCC(C)(C)/C(C=S)=C\N < CC1(C)CC[C@@H]2S[C@H](N)[C@H]21 < CCC(C)(C)C1=CSC1N < CCC(N)C(C=S)=C(C)C < CCC(C)(C)C(C=N)C=S < CCC(C)(C)[C@@]12CS[C@@H]1N2 < CCC(C)(C)[C@@H]1[C]S[C@@H]1N
0.00, 0.33, 0.41, 0.47, 0.51, 0.60, 1.02, 2.63

---

C/C=C/C(N)=C(\C)OC < C/C=C/[C@@]1(N)C[C@@H]1OC < CC=C=C(N)C(C)OC < C/C=C/[C@@]1([NH3+])[CH-][C@@H]1OC
0.00, 0.71, 0.74, 3.34

---

CC(=O)CSSCS < O=CCCSSCS < OC/C=C/SSCS < SCSSCC1CO1 < S=S(CS)CC1CO1
0.00, 0.23, 0.78, 1.22, 1.70

---

CC/C(=C/CCN)CO < CC[C@@H](CO)[C@@H]1CCN1 < CCC1(CCCN)CO1
0.00, 0.39, 0.50

---

CC1ON=C(CF)CC1=O < C=C1ON=C(CF)CC1O < C=C(C=O)O/N=C(\C)CF < C=C1ON/C(=C/F)CC1O < C=C(CF)N1C/C(=C\O)O1
0.00, 0.54, 0.75, 1.13, 2.25

---

C=C1C=C(Cl)C=NC1 < C=C1C=NC=C(Cl)C1 < C=C1C=N[C@@H]2[C@H](Cl)[C@H]12 < C=C1[C]NC=C(Cl)C1 < Cl[C@@]12C=N[C@H]3C[C@]31C2
0.00, 0.01, 0.57, 1.56, 1.90